Isomers by computed energy, kJ/mol (electronic energies, gas phase; best shapes found; machine-learned potential)

isomer,energy
CCC1=N[C@@H](O)N[C@H]1/C=N/C,0
CCC1=NC(O)N/C1=C/NC,7 ± 3
CCC(=N/C=O)/C(N)=C\NC,37 ± 3
CC/C(=N/C=O)C(=N)CNC,42 ± 3
CCC1=N[C@@H](O)N2[C@H](NC)[C@@H]12,68 ± 3

isomer,energy
C=NCOCC(=O)C(O)F,0
C=NCOCC(O)(F)C=O,4 ± 3
C=NCO/C=C(\F)C(O)O,50 ± 3
C=NCO/C=C(/F)C(O)O,60 ± 3
C=NCOC[C@@]1(F)O[C@H]1O,70 ± 3

isomer,energy
C=C/C=C\[O-],0
C=C/C=[C-]\O,172 ± 1
C=[C-]/C=C\O,176 ± 1
C1=COC[CH-]1,205 ± 8
[CH-]=C/C=C\O,217 ± 1
[CH-]=COC=C,238 ± 1

isomer,energy
[O-]/C=C/F,0
O/C=[C-]/F,132 ± 1
O/[C-]=C/F,148 ± 1

isomer,energy
C=CC1(F)CCON1,0
C[C@@H]1N2OCC[C@]12F,42 ± 2
C[C@@H]1N2OCC[C@@]12F,43 ± 2

isomer,energy
[O-]/C=C\OC(F)(F)F,0
O/C=[C-]\OC(F)(F)F,122 ± 2
O/[C-]=C\OC(F)(F)F,153 ± 2

isomer,energy
CS/C(Cl)=N/C#CC(N)O,0
CSC(Cl)N=C=C(O)C=N,20 ± 3
CSC(Cl)N=C=C([O-])C=[NH2+],45 ± 3
CS[C@@H](Cl)N=C=C1O[C@H]1N,106 ± 3

isomer,energy
C=C(C)C(C)(CC)CN,0
CCC1(C)CNC1(C)C,13 ± 3
CCC1(C)N(C)C1(C)C,52 ± 3

isomer,energy
N=C(O)/C(N=C=O)=N/Cl,0
O=C=NC1=NNC1(O)Cl,89 ± 3
O=C=NC1=C(O)NN1Cl,234 ± 3
O=C1NN(Cl)C12NC2=O,282 ± 3

isomer,energy
F[C@@]12CCS[C@@H](CO1)C2,0
OCC1C=C(F)CCS1,67 ± 3
C=C/C(F)=C\C(S)CO,139 ± 3